Computed reactant, transition state and product (gas phase, no zero-point energy; machine-learned potential, ±0.7 kcal/mol)

CN/C=C(\BCOO)CCO → C=O.CN/C=C(\BO)CCO (loss of formaldehyde)

Reactant (Å):
C 0.581 3.392 -1.773
N 0.712 2.228 -0.930
C 0.025 1.090 -1.130
C -0.039 -0.010 -0.308
B 0.682 -0.027 1.017
C 0.649 -1.262 2.003
O 1.716 -1.278 2.953
O 2.939 -1.205 2.170
C -0.858 -1.179 -0.811
C -2.182 -1.313 -0.072
O -2.965 -2.403 -0.533
H 1.542 3.892 -1.870
H 0.260 3.078 -2.764
H -0.148 4.106 -1.384
H 1.192 2.322 -0.051
H -0.502 1.078 -2.081
H 1.290 0.931 1.403
H 0.602 -2.231 1.491
H -0.243 -1.196 2.637
H 3.268 -2.104 2.286
H -1.073 -1.081 -1.878
H -0.298 -2.112 -0.692
H -2.002 -1.393 1.004
H -2.787 -0.421 -0.236
H -2.459 -3.207 -0.404

Transition state (Å), 17 kcal/mol above it:
C 0.134 3.402 -1.428
N 0.612 2.252 -0.696
C 0.191 0.996 -0.981
C 0.320 -0.108 -0.187
B 0.943 -0.044 1.228
C 0.287 -0.953 2.509
O 1.484 -1.556 2.748
O 2.287 -0.976 1.255
C -0.213 -1.409 -0.751
C -1.724 -1.517 -0.581
O -2.256 -2.729 -1.092
H 0.851 4.214 -1.347
H 0.039 3.139 -2.481
H -0.838 3.755 -1.074
H 0.952 2.398 0.241
H -0.243 0.908 -1.975
H 1.304 1.019 1.654
H -0.487 -1.666 2.214
H -0.007 -0.282 3.314
H 2.102 -1.800 0.782
H 0.021 -1.525 -1.810
H 0.243 -2.269 -0.241
H -1.992 -1.382 0.471
H -2.209 -0.721 -1.144
H -1.900 -3.454 -0.576

Product (Å), at -87 kcal/mol:
C -0.105 3.622 -2.030
N 0.596 2.648 -1.221
C 0.294 1.322 -1.338
C 0.504 0.338 -0.425
B 0.992 0.629 0.997
C -0.076 -2.673 3.108
O 0.067 -3.284 2.073
O 1.353 -0.376 1.852
C 0.158 -1.081 -0.820
C -1.203 -1.492 -0.267
O -1.488 -2.863 -0.463
H 0.465 4.548 -2.056
H -0.183 3.239 -3.046
H -1.114 3.840 -1.673
H 0.863 2.948 -0.296
H -0.104 1.073 -2.320
H 1.072 1.735 1.453
H -0.942 -2.017 3.275
H 0.665 -2.743 3.915
H 1.329 -1.225 1.407
H 0.149 -1.208 -1.905
H 0.907 -1.791 -0.448
H -1.257 -1.234 0.797
H -1.985 -0.924 -0.773
H -1.054 -3.337 0.253

Bond lengths, start to saddle to product (Å; atoms in order): B5–C6 1.58, 1.70, 4.06; O7–O8 1.45, 1.79, 3.19; B5–O8 2.80, 1.64, 1.37


C=N/C=C(/C)C1(Br)CO1 → CC(/C=N\CBr)=C1\CO1 ([1,5] shift of a group)

Reactant (Å):
C 2.401 0.049 1.229
N 1.401 0.743 1.585
C 0.108 0.225 1.444
C -0.581 0.095 0.302
C -2.035 -0.272 0.291
C -0.004 0.431 -1.023
Br -0.347 2.281 -1.515
C 0.100 -0.514 -2.130
O 1.255 -0.036 -1.404
H 2.309 -0.954 0.817
H 3.392 0.475 1.334
H -0.394 0.033 2.385
H -2.626 0.527 -0.159
H -2.398 -0.438 1.302
H -2.210 -1.178 -0.292
H 0.020 -0.144 -3.143
H -0.136 -1.556 -1.958

Transition state (Å), 26 kcal/mol above it:
C 2.081 1.099 0.626
N 1.280 0.783 1.604
C 0.180 0.049 1.591
C -0.552 -0.290 0.452
C -2.052 -0.363 0.487
C 0.093 -0.360 -0.774
Br 0.678 2.006 -1.292
C 0.044 -0.987 -2.066
O 1.227 -0.966 -1.172
H 2.476 0.359 -0.065
H 2.614 2.036 0.710
H -0.259 -0.141 2.564
H -2.491 0.584 0.166
H -2.388 -0.554 1.506
H -2.437 -1.152 -0.155
H 0.157 -0.369 -2.944
H -0.398 -1.969 -2.173

Product (Å), at 5 kcal/mol:
C 1.942 1.373 0.374
N 1.263 0.928 1.550
C 0.186 0.245 1.506
C -0.585 -0.258 0.359
C -2.082 -0.158 0.428
C 0.011 -0.846 -0.669
Br 0.833 2.424 -0.882
C 0.085 -1.513 -1.931
O 1.257 -1.163 -1.088
H 2.348 0.558 -0.220
H 2.716 2.075 0.652
H -0.247 0.004 2.476
H -2.400 0.881 0.349
H -2.448 -0.546 1.379
H -2.551 -0.723 -0.375
H 0.026 -0.936 -2.844
H -0.099 -2.576 -2.000

Changing bonds at start, saddle and product (Å; atoms numbered as listed): C6–Br7 1.94, 2.49, 3.38; C1–Br7 4.48, 2.54, 1.98


CP(C)C1CC=CC(=O)C1 → CP(C)C1C=C(O)C=CC1 ([1,3] hydrogen shift)

Reactant (Å):
O 0.086 -1.996 3.108
C -0.323 -1.665 2.012
C -1.751 -1.755 1.659
C -2.212 -1.311 0.482
C -1.346 -0.647 -0.546
C -0.052 -0.100 0.055
C 0.605 -1.173 0.922
P 1.107 0.466 -1.274
C 0.147 1.891 -1.927
C 2.314 1.400 -0.251
H -2.401 -2.212 2.393
H -3.263 -1.431 0.245
H -1.913 0.152 -1.026
H -1.111 -1.370 -1.336
H -0.302 0.759 0.689
H 1.523 -0.830 1.396
H 0.859 -2.036 0.297
H -0.207 2.545 -1.128
H 0.786 2.467 -2.595
H -0.705 1.540 -2.507
H 1.819 2.091 0.435
H 2.939 0.716 0.319
H 2.965 1.969 -0.914

Transition state (Å), 69 kcal/mol above it:
O 0.329 -2.076 2.907
C -0.312 -1.664 1.874
C -1.742 -1.760 1.691
C -2.239 -1.257 0.546
C -1.390 -0.606 -0.513
C -0.079 -0.019 0.030
C 0.574 -1.023 0.965
P 1.065 0.445 -1.345
C 0.145 1.872 -2.049
C 2.315 1.366 -0.368
H -2.361 -2.211 2.451
H -3.303 -1.332 0.354
H -1.979 0.170 -1.005
H -1.175 -1.361 -1.280
H -0.323 0.891 0.590
H 1.194 -1.345 2.317
H 1.223 -1.760 0.485
H -0.187 2.564 -1.271
H 0.795 2.406 -2.740
H -0.721 1.526 -2.613
H 1.852 2.129 0.261
H 2.862 0.673 0.268
H 3.022 1.843 -1.045

Product (Å), at 13 kcal/mol:
O 0.287 -2.493 2.776
C -0.199 -1.661 1.809
C -1.656 -1.658 1.726
C -2.256 -1.121 0.657
C -1.435 -0.562 -0.473
C -0.118 0.038 0.023
C 0.549 -0.886 1.010
P 1.006 0.394 -1.406
C 0.067 1.766 -2.190
C 2.272 1.409 -0.539
H -2.209 -2.112 2.535
H -3.334 -1.134 0.571
H -2.008 0.187 -1.018
H -1.220 -1.376 -1.179
H -0.332 0.998 0.518
H 1.245 -2.437 2.774
H 1.627 -0.868 1.125
H -0.266 2.504 -1.456
H 0.710 2.260 -2.918
H -0.798 1.376 -2.723
H 1.816 2.169 0.100
H 2.920 0.777 0.066
H 2.896 1.902 -1.283

Changing bonds at start, saddle and product (Å; atoms numbered as listed): C7–H16 1.09, 1.52, 2.45; O1–H16 2.52, 1.28, 0.96